Computed reactions, easiest found (gas phase, no zero-point energy; products apart; closed-shell steps only; machine-learned potential)

product, barrier, reaction energy (eV)

Reactions of COC[C@H](C)[C@@](C)(N=O)OC
C=O.COCC(C)/C(C)=N/O	1.91 ± 0.03	-0.26 ± 0.03
C=C(OC)C(C)COC.N=O	2.27 ± 0.03	1.13 ± 0.03
C=C(C)C(C)(N=O)OC.CO	3.18 ± 0.03	0.69 ± 0.03
C/C=C/OC.CC#[N+][O-].CO	3.39 ± 0.03	1.33 ± 0.03
CO.C[C@H]1CCO[C@]1(C)N=O	4.37 ± 0.03	-0.29 ± 0.03


Reactions of NC1=CC(O)(S)NC1
NC1=CC(=O)NC1.S	0.73 ± 0.03	-0.46 ± 0.02
NC1=CC(O)=NC1.S	0.97 ± 0.02	-0.01 ± 0.02
NC1=CC(O)([S-])[NH2+]C1	1.15 ± 0.02	0.57 ± 0.02
NC/C(N)=C\C(=O)S	1.57 ± 0.02	-0.43 ± 0.02


Reactions of O=C1CC(Br)NO1
Br.O=C1CC=NO1	1.26 ± 0.02	0.34 ± 0.02
O=C(Br)C/C=[NH+]\[O-]	1.43 ± 0.02	0.80 ± 0.02
N=CCC(=O)OBr	2.48 ± 0.09	0.28 ± 0.02
O=C1ONCC1Br	3.04 ± 0.02	0.18 ± 0.02
OC1=CC(Br)NO1	3.42 ± 0.02	0.87 ± 0.02


Reactions of C=CCCCC
C=CC.C=CC	2.57 ± 0.01	0.98 ± 0.01
CCCC1CC1	3.31 ± 0.09	0.24 ± 0.01
CC[C@H]1C[C@@H]1C	3.50 ± 0.09	0.17 ± 0.01
CC1CCCC1	3.98 ± 0.01	-0.70 ± 0.01
C=C.C=CCC	4.16 ± 0.09	1.11 ± 0.01
C[C@H]1CC[C@@H]1C	4.40 ± 0.01	0.04 ± 0.01
C1CCCCC1	4.53 ± 0.01	-0.90 ± 0.01
C#C.CCCC	4.94 ± 0.01	1.63 ± 0.01
C1=CCCCC1.[H][H]	5.44 ± 0.09	0.62 ± 0.01